Calculated reaction energies (electronic energies, gas phase; relative to separate molecules; products apart, ions in contact; closed-shell steps only; machine-learned potential, ±0.6 kcal/mol)

# C[C@@]1(Cl)[C@@H]2CCN21

| product | reaction energy (kcal/mol) |
|---|---|
| CC1=NCCC1Cl | -41.6 |
| C=C(Cl)C1CCN1 | -8.7 |
| CC1=NC1CCCl | -6.7 |

# C=C[C@@H](C)[C@@](S)(Cl)CO

| product | reaction energy (kcal/mol) |
|---|---|
| C/C=C/C.OCC(=S)Cl | 16.6 |
| C=CC(C)/C(S)=C/O.Cl | 10.3 |
| C=CC(C)C(=S)CO.Cl | 14.7 |
| C[C@@H]1[C@@H](C)S[C@]1(Cl)CO | -11.1 |
| C[C@@H]1[C@@H](C)OC[C@]1(S)Cl | -12.7 |
| C[C@@H]1CCS[C@]1(Cl)CO | -22.6 |
| C[C@@H]1CCOC[C@]1(S)Cl | -14.1 |
| C=C/C(C)=C(/Cl)CO.S | 15.8 |
| C=CCC.OCC(=S)Cl | 19.1 |

# C/N=C1/C(=O)S[C@@H](O)[C@@H]1C

| product | reaction energy (kcal/mol) |
|---|---|
| C/N=C(/C(O)=S)C(C)C=O | 8.6 |
| C/N=C(/C(=O)S)C(C)C=O | 7.9 |

# C=C(S)NO.C=CP(C)CP

| product | reaction energy (kcal/mol) |
|---|---|
| CC(CC(=S)NO)P(C)CP | -43.3 |
| CP(CP)CCCC(=S)NO | -42.0 |
| CP(CP)CCC/C(S)=N\O | -37.7 |
| CC(C/C(S)=N\O)P(C)CP | -37.1 |

# CCCNC(Cl)CC

| product | reaction energy (kcal/mol) |
|---|---|
| CC/C=[NH+]/CCC.[Cl-] | 5.8 |

# CN(C)/C=C(\F)C=O

| product | reaction energy (kcal/mol) |
|---|---|
| CN(C)C1OC=C1F | 31.0 |
| CN(C)[C]C(F)C=O | 36.5 |
| CN1CC1/C(F)=C\O | 16.5 |
| CN(C)C=C=C=O.F | 13.2 |
| CN1CC1/C(F)=C/O | 18.5 |

# C/N=C/CCC=C=O

| product | reaction energy (kcal/mol) |
|---|---|
| C/N=C1/CCC1C=O | 2.9 |
| C[NH+]1[CH-]CC=CC1=O | 37.8 |

# C/C=C(/O)P.CC(=O)/C=N\N

| product | reaction energy (kcal/mol) |
|---|---|
| CC(=O)[C@@H](NN)[C@H](C)C(=O)P | -17.8 |
| CC(=O)CN(N)C(C)C(O)=P | -11.3 |
| C[C@H](/C=N\N)O[C@H](C)C(O)=P | -2.7 |
| C=C[C@@](O)(P)O[C@@H](C)/C=N\N | 3.0 |
| C/C(O)=C/N(N)/C(C)=C(\O)P | 0.9 |